Isomers by computed energy, eV (electronic energies, gas phase; best shapes found)

| isomer | energy |
|---|---|
| N[C@]12CCSC1=N[C@H](O)CO2 | 0.00 |
| CCSC1=NC(=O)COC1N | 0.12 ± 0.03 |
| C=C(O)/N=C(/SCC)C(N)=O | 0.15 ± 0.03 |
| CCSC1=C(N)OCC(O)=N1 | 0.25 ± 0.03 |
| CCSC1=C([NH-])[OH+]CC(O)=N1 | 2.88 ± 0.04 |

---

| isomer | energy |
|---|---|
| C#CB(C)N | 0.00 |
| CB1C=C1N | 1.21 ± 0.02 |
| C=[B-](C)C#[NH+] | 1.91 ± 0.02 |
| CB=CC=N | 2.02 ± 0.02 |
| C/B=C/C=N | 2.05 ± 0.02 |
| C=BC(=C)N | 2.31 ± 0.02 |